Lowest calculated barriers found (gas phase, no zero-point energy; products apart; machine-learned potential, ±0.03 eV)

# C[C@H](Br)C[C@@H](C#N)CCl
- Br.C=CCC(C#N)CCl: barrier 2.33 eV, reaction energy 1.01 eV
- C=C(C#N)CC(C)Br.Cl: barrier 2.85 eV, reaction energy 0.71 eV
- C[C@H](CBr)[C@@H](C#N)CCl: barrier 3.33 eV, reaction energy 0.07 eV
- C[C@H](Br)C[C@H](Cl)CC#N: barrier 3.64 eV, reaction energy -0.04 eV
- CC(Br)CC(=C=N)CCl: barrier 3.96 eV, reaction energy 1.09 eV